Computed reactions, easiest found (gas phase, electronic energies; closed-shell steps only; machine-learned potential, ±0.5 kcal/mol)

product, barrier, reaction energy (kcal/mol)

O=C=C1CCNC1
C=NCCC=C=O	67	10
C=C(C=O)CC=N	73	-1
O=CC1=CCNC1	74	-5  ([1,3] hydrogen shift)
O=[C-]C1=CC[NH2+]C1	75	67  (hydrogen shift)